Isomers by computed energy, kcal/mol (gas phase, no zero-point energy; best shapes found; ±0.6 kcal/mol)

| isomer | energy |
|---|---|
| CN1SCCO[SiH]1N | 0.0 |
| CN1SCC[SiH]1ON | 58.9 |
| CN[SiH](CC=S)ON | 59.2 |
| CCSN(C)[SiH]1NO1 | 72.7 |
| C=C[SiH](ON)N(C)S | 75.0 |
| C=NSCC[SiH2]ON | 91.3 |

---

| isomer | energy |
|---|---|
| CCC#C[C@H](C)[C@@](C)(O)SN | 0.0 |
| CCC#C[C@@](C)(O)[C@H](C)SN | 4.4 |
| CC/C=C1/C[C@@H]1[C@@](C)(O)SN | 7.7 |

---

| isomer | energy |
|---|---|
| C=C(NC)[SiH](F)OC(C)=S | 0.0 |
| C=C(NC)[SiH](F)SC(C)=O | 5.5 |
| C=C1N(C)[C@](C)(O)S[Si@@H]1F | 5.8 |
| C/N=C(/C)[SiH](F)SC(C)=O | 6.1 |
| C=C(O)S[SiH](F)C(=C)NC | 22.8 |

---

| isomer | energy |
|---|---|
| CCN(C)B=O | 0.0 |
| CN1CCB1O | 3.4 |
| C=NB(O)CC | 3.9 |
| CNCCB=O | 13.9 |
| C/N=C/CBO | 21.1 |
| C=NCCBO | 27.0 |

---

| isomer | energy |
|---|---|
| CC(=C=O)SN1CC1 | 0.0 |
| C=NCC(=C=S)OC | 7.2 |
| C/C=N/SC#COC | 22.2 |
| COC#CSN1CC1 | 41.7 |

---

| isomer | energy |
|---|---|
| CC1C[O+](C(C)(C)C)[Si]1(C)C | 0.0 |
| CC(C)(C)/[O+]=C/C[Si](C)(C)C | 11.1 |
| CC(C)(C)[O+]1CC1[Si](C)(C)C | 44.0 |